Calculated relative energies of isomers, kcal/mol (gas phase, no zero-point energy; best shapes found; machine-learned potential, ±0.6 kcal/mol)

CC1(C)CC(Br)CCO1  0.0
CC1(C)OCCCC1Br  0.8
C=CCC(Br)C(C)(C)O  12.9
C=C(C)C(Br)CCCO  16.6
CC(C)=C(Br)CCCO  16.6